Isomers by computed energy, kcal/mol (gas phase, electronic energies; best shapes found; ±0.5 kcal/mol)

CC(C=N)C=O  0
C=C(C=O)CN  2
CC1(C=O)CN1  11
C=[NH+]/C(C)=C/[O-]  18
C[C@@]12CN1[C@H]2O  32
C[C@@]12CN1[C@@H]2O  35